Easiest reactions found, calculated (electronic energies, gas phase; relative to the pair in contact; products in contact; machine-learned potential)

COC(=O)C1=CCC1.[Cl-]

| product | barrier (kJ/mol) | reaction energy (kJ/mol) |
|---|---|---|
| COC([O-])=C=CCCCl | 183 ± 3 | 127 ± 3 |
| [CH-]=C(CCCl)C(=O)OC | 201 ± 3 | 161 ± 3 |
| CCl.O=C([O-])C1=CCC1 | 266 ± 3 | 30 ± 3 |
| C=CC=C=C([O-])OC.Cl | 308 ± 3 | 179 ± 3 |
| CO/C([O-])=C(\Cl)C1CC1 | 329 ± 9 | 110 ± 3 |

C#CC1=CCC1.[OH-]

| product | barrier (kJ/mol) | reaction energy (kJ/mol) |
|---|---|---|
| O.[CH-]=C=C1C=CC1 | 11 ± 1 | -46 ± 1 |
| C#CC1=CC[CH-]1.O | 24 ± 1 | 9 ± 1 |
| [CH-]=C(O)C1=CCC1 | 38 ± 1 | -66 ± 1 |
| C#CC1(O)[CH-]CC1 | 59 ± 1 | 47 ± 1 |
| C#C/C([CH2-])=C/CO | 139 ± 1 | -86 ± 1 |

C[C+](C)C.FCC1=CCC1

| product | barrier (kJ/mol) | reaction energy (kJ/mol) |
|---|---|---|
| CC(C)CF.[CH2+]C1=CCC1 | 90 ± 3 | 37 ± 3 |
| C/C=C(/CF)C(C)[C+](C)C | 110 ± 3 | -102 ± 3 |

C=[OH+].FCC1=CCC1

| product | barrier (kJ/mol) | reaction energy (kJ/mol) |
|---|---|---|
| C=O.F.[CH2+]C1=CCC1 | 13 ± 2 | 3 ± 3 |

C#CC1=CCC1.[Br-]

| product | barrier (kJ/mol) | reaction energy (kJ/mol) |
|---|---|---|
| [CH-]=C=C=CCCBr | 191 ± 2 | 165 ± 2 |
| C#CC(=[CH-])CCBr | 220 ± 2 | 201 ± 2 |

C1=CCC1.C=[NH2+]

| product | barrier (kJ/mol) | reaction energy (kJ/mol) |
|---|---|---|
| [NH3+]CC1C=CC1 | 38 ± 2 | -109 ± 2 |
| C1CC1C1C[NH2+]1 | 63 ± 2 | -79 ± 2 |
| [NH2+]=CC1CCC1 | 67 ± 2 | -150 ± 2 |
| C[NH2+][C@H]1[C@H]2C[C@H]21 | 114 ± 2 | -42 ± 2 |
| C=[NH+]C1CCC1 | 130 ± 2 | -118 ± 2 |
| C=CCC[NH+]=C | 324 ± 9 | -126 ± 2 |

C=[NH2+].CCC1=CCC1

| product | barrier (kJ/mol) | reaction energy (kJ/mol) |
|---|---|---|
| C/C=C1\CCC1C[NH3+] | 6 ± 2 | -120 ± 2 |
| CCC1=CCC1C[NH3+] | 8 ± 2 | -108 ± 2 |
| CCC1(C[NH3+])C=CC1 | 45 ± 2 | -96 ± 2 |

FC(F)(F)OC1=CCC1.[CH2-]C#N

| product | barrier (kJ/mol) | reaction energy (kJ/mol) |
|---|---|---|
| N#CCC1=CCC1.[O-]C(F)(F)F | 49 ± 4 | -250 ± 4 |
| N#CCCC/C=[C-]/OC(F)(F)F | 129 ± 4 | -93 ± 4 |
| C#CCCCC#N.[O-]C(F)(F)F | 143 ± 4 | -236 ± 4 |